Computed reactions and their energies (electronic energies, gas phase; reactants and products apart; from a machine-learned potential, ±9 kJ/mol)

{
 "reactant": "CO[C@H]1C[C@@H]1N.O=NPC=S",
 "reactions_kj_mol": [
  {
   "product": "CO[C@H](C=N)C[C@H]1PS1.N=O",
   "reaction_energy": -116
  },
  {
   "product": "CO[C@H]1C[C@@]1(N)[C@H](S)PN=O",
   "reaction_energy": -112,
   "type": "addition"
  }
 ]
}